Calculated barriers (gas phase, no zero-point energy; closed-shell steps only; machine-learned potential)

reaction, barrier (kcal/mol)
CC(C)Cc1cccc(ON=O)c1 >> CC(C)Cc1c#cccc1.O=NO  86 ± 1
CC(C)Cc1cccc(ON=O)c1 >> CC(C)[C@@H]1[C@H]2C=CC=C(ON=O)[C@H]21  87 ± 2